Loss of hydrogen fluoride, calculated barrier and reaction energy (gas phase, electronic energies; products apart; closed-shell steps only; from a machine-learned potential, ±0.6 kcal/mol)

barrier, reaction energy in kcal/mol
C/C=C/C(C)N(F)CN | C/C=C/C(C)=N\CN.F | 43 | -37
CCC[NH2+][B-](F)(F)F | CCCNB(F)F.F | 43 | 32
NOC(Cl)CF | C=C(Cl)ON.F | 73 | 14
CCC(=O)OC(F)(S)C(C)=O | CCC(=O)OC(=S)C(C)=O.F | 49 | 8
C=C(OP)OC(C)(F)COC | C=C(COC)OC(=C)OP.F | 57 | 21
CNC(C)(F)CC1=NC1 | C/N=C(/C)CC1=NC1.F | 44 | 16
FC1(SC#CCl)CCN1 | ClC#CSC1=NCC1.F | 40 | 13
C/C=C(/F)CC#CN | CC#CCC#CN.F | 74 | 25
C/C=C(/F)CC#CN | CC=C=CC#CN.F | 71 | 23
N=C1CSC1(F)/N=C\O | F.N=C1CS/C1=N/C=O | 14 | 5
C[C@@H]1SCC[C@@](C)(F)S1 | C=C1CCSC(C)S1.F | 52 | 17
FC(F)(F)C1C=COC1 | F.FC(F)=C1C=COC1 | 77 | 28
CC1=C(C(O)F)C1 | C=C1C/C1=C/O.F | 55 | 14
C/C=C(\N)C(O)(F)CCOC | C/C=C(N)/C(O)=C/COC.F | 49 | 18
C=C(OP)OC(C)(F)COC | C=C(OP)O/C(C)=C/OC.F | 56 | 20
CC(=S)[C@@H](O)[C@H](F)Br | CC(=S)/C(O)=C\Br.F | 69 | 9
C#CC(C)(F)CN | C#C/C(C)=C/N.F | 62 | 6
C=CCO/C=C\CF | C=C=COCC=C.F | 77 | 25
C=C(CC[C@@H](C)F)[C@H](C)O | C=CCCC(=C)C(C)O.F | 62 | 18
CNC(N)(F)N=N | C/N=C(\N)N=N.F | 35 | 9
CNC(N)(F)C(=C=O)C(C)=S | CNC(=N)C(=C=O)C(C)=S.F | 21 | 2
N=C=C(CN)C(O)F | F.N=C=C(C=O)CN | 35 | 3
FC1COCSO1 | C1=COSCO1.F | 62 | 15
CC/C=C(/CC)C(C)F | C/C=C/C(=C/C)CC.F | 58 | 9
CC(C)=C(F)CC(C)S | CC(C)=C=CC(C)S.F | 71 | 25